Lowest calculated barriers found (electronic energies, gas phase; relative to separate molecules; ±0.8 kcal/mol)

**Brc1ccc[nH]1.C1=CCC=C1**
1. Br[C@]12C=C[C@H](N1)[C@H]1C=CC[C@H]12; ΔE = -6.6 kcal/mol, activation energy 24.6 kcal/mol
2. Br[C@]12NC=C[C@H]1[C@@H]1C=C[C@H]2C1; ΔE = -12.7 kcal/mol, activation energy 27.4 kcal/mol
3. BrC1=C[C@H]2[C@@H](N1)[C@@H]1C=C[C@H]2C1; ΔE = -9.0 kcal/mol, activation energy 28.0 kcal/mol
4. BrC1(C2C=CC=C2)CC=CN1; ΔE = -8.8 kcal/mol, activation energy 41.5 kcal/mol
5. Brc1cccn1C1C=CCC1; ΔE = -17.4 kcal/mol, activation energy 46.9 kcal/mol
6. BrC1=NC=CC1C1CC=CC1; ΔE = -7.6 kcal/mol, activation energy 47.3 kcal/mol